Calculated reactions and barriers (gas phase, no zero-point energy; reactants and products apart)

reactant: C/C(C=[O:1])=C(\[SiH](C)C)[CH3:2]
product: C/C(=C/[OH:1])C([SiH](C)C)=[CH2:2]
bonds: broken C2–H3; formed O1–H3
reaction energy: 6.4 ± 0.6 kcal/mol
barrier: 32.4 ± 0.7 kcal/mol

reactant: C/C(C=O)=[C:1](/[CH3:2])[SiH:3](C)C
product: C/C(C=O)=[CH:1]/[CH2:2][SiH:3](C)C
bonds: broken C1–Si3, C2–H4; formed C1–H4, C2–Si3
reaction energy: -3.5 ± 0.6 kcal/mol
barrier: 64.5 ± 0.7 kcal/mol

reactant: C/[C:1](C=O)=[C:2](/C)[SiH:3](C)C
product: C[C@@:1]1(C=O)[C@H:2](C)[Si:3]1(C)C
bonds: broken Si3–H4; formed C1–Si3, C2–H4
reaction energy: 6.8 ± 0.7 kcal/mol
barrier: 71.1 ± 0.7 kcal/mol

reactant: COC(Cl)[CH:2]=[O:3].ClC12OP1C[PH:1]2
product: CO[C@@H](Cl)[C@H:2]([P:1]1CP2O[C@@]21Cl)[OH:3]
bonds: broken P1–H4; formed P1–C2, H4–O3
reaction energy: -20.3 ± 0.8 kcal/mol
barrier: 32.0 ± 0.9 kcal/mol

reactant: COC(Cl)[CH:2]=[O:3].ClC12OP1C[PH:1]2
product: CO[C@@H](Cl)[CH2:2][O:3][P:1]1CP2O[C@@]21Cl
bonds: broken P1–H4; formed P1–O3, H4–C2
reaction energy: -33.0 ± 0.8 kcal/mol
barrier: 39.9 ± 0.9 kcal/mol

reactant: CCC(C)(O)/[N:1]=C/[OH:2]
product: CCC(C)(O)[NH:1]C=[O:2]
bonds: broken O2–H3; formed N1–H3
reaction energy: -12.3 ± 0.6 kcal/mol
barrier: 35.9 ± 0.6 kcal/mol

reactant: CC[C:1](C)([OH:2])/[N:3]=C/O
product: CC[C:1](C)=[O:2].OC=[NH:3]
bonds: broken C1–N3, O2–H4; formed N3–H4
reaction energy: 9.3 ± 0.6 kcal/mol
barrier: 48.6 ± 0.6 kcal/mol

reactant: C[C:3](O)(/N=[CH:4]/O)[CH2:2][CH3:1]
product: C/[C:3](O)=N\[CH2:4]O.[CH2:1]=[CH2:2]
bonds: broken C1–H5, C2–C3; formed C4–H5
reaction energy: 29.9 ± 0.6 kcal/mol
barrier: 63.7 ± 0.6 kcal/mol

reactant: C[C:3](O)(/N=[CH:4]/O)[CH2:2][CH3:1]
product: C/[C:3](O)=N/[CH2:4]O.[CH2:1]=[CH2:2]
bonds: broken C1–H5, C2–C3; formed C4–H5
reaction energy: 28.0 ± 0.6 kcal/mol
barrier: 64.8 ± 0.6 kcal/mol

reactant: C[CH2:1][C:2](C)(/N=C/O)[OH:3]
product: C[C:2](/N=C/O)=[O:3].C[CH3:1]
bonds: broken C1–C2, O3–H4; formed C1–H4
reaction energy: 6.3 ± 0.6 kcal/mol
barrier: 83.0 ± 0.6 kcal/mol

reactant: OC/[N:1]=C/C1=C[O:2][CH2:3]O1
product: OC[N:1]1C=C(C=[O:2])O[CH2:3]1
bonds: broken O2–C3; formed N1–C3
reaction energy: -9.0 ± 0.6 kcal/mol
barrier: 49.8 ± 0.6 kcal/mol

reactant: O[CH2:1]/N=[CH:2]/C1=COCO1
product: O/[CH:1]=N/[CH2:2]C1=COCO1
bonds: broken C1–H3; formed C2–H3
reaction energy: -8.8 ± 0.6 kcal/mol
barrier: 67.4 ± 0.7 kcal/mol

reactant: OC/N=C/C1=[CH:1]O[CH2:2]O1
product: OC/N=C/[C-]1[O+]=[CH:2]O[CH2:1]1
bonds: broken C2–H3; formed C1–H3
reaction energy: 36.9 ± 2.1 kcal/mol
barrier: 68.0 ± 0.7 kcal/mol

reactant: COC1=C2[CH2:1][CH:2]12
product: COC1=[CH:2]C1=[CH2:1]
bonds: broken C1–C2
reaction energy: -17.8 ± 0.2 kcal/mol
barrier: 38.0 ± 0.3 kcal/mol

reactant: COC1=[C:1]2[CH2:2][CH:3]12
product: COC1=[CH:1][CH:2]=[CH:3]1
bonds: broken C1–C3, C2–H4; formed C1–H4
reaction energy: -11.2 ± 0.2 kcal/mol
barrier: 51.2 ± 0.2 kcal/mol

reactant: C1C2C([O:2][CH3:1])=[C:3]12
product: C1[C@H]2C(=[O:2])[C@@:3]12[CH3:1]
bonds: broken C1–O2; formed C1–C3
reaction energy: -50.9 ± 0.3 kcal/mol
barrier: 55.5 ± 2.0 kcal/mol

reactant: C1C2=C([O:2][CH3:1])[CH:3]12
product: C1C2=[C:3]1C2=[O:2].[CH4:1]
bonds: broken C1–O2, C3–H4; formed C1–H4
reaction energy: 8.5 ± 0.2 kcal/mol
barrier: 57.5 ± 2.0 kcal/mol

reactant: CPN(C)C=[CH2:1].Fn1s[cH:2]cc1=S
product: CP/[N+](C)=C\[CH2:1][CH:2]1C=C([S-])N(F)S1
bonds: formed C1–C2
reaction energy: 0.6 ± 1.0 kcal/mol
barrier: 18.2 ± 0.9 kcal/mol

reactant: CPN(C)[CH:2]=[CH2:1].Fn1sc[cH:3]c1=[S:4]
product: CPN(C)[CH:2]([CH3:1])[S:4]C1=[C:3]=CSN1F
bonds: broken C3–H5; formed C1–H5, C2–S4
reaction energy: 28.2 ± 0.9 kcal/mol
barrier: 44.1 ± 1.0 kcal/mol

reactant: CC(N)C([OH:1])=[S:2]
product: CC(N)C(=[O:1])[SH:2]
bonds: broken O1–H3; formed S2–H3
reaction energy: -2.0 ± 0.4 kcal/mol
barrier: 29.8 ± 0.4 kcal/mol

reactant: OC(=S)[CH:2]([CH3:1])[NH2:3]
product: OC(=S)[CH:2]=[CH2:1].[NH3:3]
bonds: broken C1–H4, C2–N3; formed N3–H4
reaction energy: 16.4 ± 0.4 kcal/mol
barrier: 71.7 ± 0.4 kcal/mol

reactant: CC([NH2:1])[C:2](=S)[OH:3]
product: CC1[NH:1][C:2]1=S.[OH2:3]
bonds: broken N1–H4, C2–O3; formed N1–C2, O3–H4
reaction energy: 40.7 ± 0.4 kcal/mol
barrier: 74.2 ± 0.4 kcal/mol

reactant: C[CH:1](N)[C:2](=S)[OH:3]
product: C[CH2:1]N.S=[C:2]=[O:3]
bonds: broken C1–C2, O3–H4; formed C1–H4
reaction energy: -5.8 ± 0.4 kcal/mol
barrier: 78.1 ± 0.4 kcal/mol

reactant: C[CH:1](N)[C:2](=S)[OH:3]
product: C[C:1](N)=[C:2]=S.[OH2:3]
bonds: broken C1–H4, C2–O3; formed O3–H4
reaction energy: 32.8 ± 0.4 kcal/mol
barrier: 83.3 ± 0.4 kcal/mol

reactant: CN(S)O[C:1](C)([OH:2])[F:3]
product: CN(S)O[C:1](C)=[O:2].[FH:3]
bonds: broken C1–F3, O2–H4; formed F3–H4
reaction energy: 4.5 ± 0.6 kcal/mol
barrier: 36.4 ± 0.6 kcal/mol

reactant: CC(O)(F)[O:3][N:1](C)[SH:2]
product: CC(O)(F)[OH:3].C[N:1]=[S:2]
bonds: broken N1–O3, S2–H4; formed O3–H4
reaction energy: -4.3 ± 2.1 kcal/mol
barrier: 41.4 ± 0.6 kcal/mol

reactant: CN(S)[O:1][C:2](C)(F)[OH:3]
product: CN(S)[OH:1].C[C:2](F)=[O:3]
bonds: broken O1–C2, O3–H4; formed O1–H4
reaction energy: 11.6 ± 0.6 kcal/mol
barrier: 47.9 ± 0.6 kcal/mol

reactant: CC(O)(F)[O:3][N:2](S)[CH3:1]
product: CC(O)(F)[OH:3].S[N:2]=[CH2:1]
bonds: broken C1–H4, N2–O3; formed O3–H4
reaction energy: -18.4 ± 0.6 kcal/mol
barrier: 49.5 ± 0.6 kcal/mol